Easiest reactions found, calculated (gas phase, electronic energies; relative to separate molecules; products apart, ions in contact; machine-learned potential)

C=C(N)C(Cl)(CC)/N=C/C
→ CCC1=NC(C)CC1=N.Cl: activation energy 1.23 ± 0.03 eV   energy change -0.23 ± 0.03 eV  (loss of hydrogen chloride)
→ CC#N.CC/C(Cl)=C(\C)N: activation energy 2.17 ± 0.03 eV   energy change -0.01 ± 0.03 eV
→ C=C/N=C(/CC)C(C)=N.Cl: activation energy 2.45 ± 0.03 eV   energy change 0.82 ± 0.03 eV  (loss of hydrogen chloride)
→ C/C=N/C(Cl)=C(\C)N.C=C: activation energy 2.45 ± 0.03 eV   energy change 0.93 ± 0.03 eV  (loss of ethylene)
→ C=C.C=C(N)/C(Cl)=N\CC: activation energy 2.83 ± 0.03 eV   energy change 1.39 ± 0.03 eV  (loss of ethylene)
→ C/C=N/C(Cl)(CC)C(C)=N: activation energy 3.01 ± 0.03 eV   energy change -0.13 ± 0.03 eV  ([1,3] hydrogen shift)
→ C=C=N.CC/N=C(/Cl)CC: activation energy 3.16 ± 0.03 eV   energy change 1.44 ± 0.03 eV
→ C#CN.CC/N=C(\Cl)CC: activation energy 3.29 ± 0.03 eV   energy change 1.82 ± 0.03 eV


CC(O)(O)CB([O-])O
→ CC(=O)C[B-](O)(O)O: activation energy 0.87 ± 0.02 eV   energy change -0.32 ± 0.02 eV
→ CC([O-])(O)CB(O)O: activation energy 1.37 ± 0.02 eV   energy change 0.70 ± 0.02 eV
→ CC(=O)C=[B-](O)O.O: activation energy 1.39 ± 0.02 eV   energy change -0.09 ± 0.02 eV  (loss of water)
→ C=[B-](O)O.CC(=O)O: activation energy 1.71 ± 0.02 eV   energy change 1.68 ± 0.02 eV  (loss of acetic acid)
→ CC(O)(O)C=[B-](O)O: activation energy 2.40 ± 0.02 eV   energy change 1.42 ± 0.02 eV


COC1(C)CSC=N1
→ C=O.CC1=NCSC1: activation energy 2.09 ± 0.03 eV   energy change 0.66 ± 0.02 eV  (loss of formaldehyde)
→ [C-]#[N+]C(C)(CS)OC: activation energy 2.51 ± 0.02 eV   energy change 1.04 ± 0.02 eV
→ CO.Cc1cscn1: activation energy 2.55 ± 0.02 eV   energy change 0.09 ± 0.02 eV  (loss of methanol)
→ C=C(CSC=N)OC: activation energy 3.11 ± 0.02 eV   energy change 0.86 ± 0.02 eV
→ COC1(C)CN1C=S: activation energy 3.65 ± 0.09 eV   energy change 1.38 ± 0.02 eV  ([1,3] shift of a group)


C=COC.Fc1ccc(C2=CCC2)cc1
→ CO[C@H](C)[C@@]1(c2ccc(F)cc2)C=CC1: activation energy 1.82 ± 0.05 eV   energy change -0.78 ± 0.05 eV  (addition)